Lowest calculated barriers found (gas phase, electronic energies; reactants and products apart; closed-shell steps only)

**C1C2=C1C2.NCC1C=C1**
* NCC1=C[C@@H]1[C@]12C[C@H]1C2, activation energy 0.09 ± 0.03 eV, ΔE = -3.63 ± 0.03 eV


**CO/C([SiH3])=C1\CC1Cl**
* C=C(CCl)C(=[SiH2])OC, activation energy 2.20 ± 0.09 eV, ΔE = +0.04 ± 0.02 eV
* COC([SiH3])=C=CCCl, activation energy 2.48 ± 0.09 eV, ΔE = -0.24 ± 0.02 eV
* CC/C(=C/Cl)C(=O)[SiH3], activation energy 3.60 ± 0.02 eV, ΔE = -1.43 ± 0.02 eV


**CC/C(C)=C1/OCC1(C)OC**
* C=[O+][C-](C)/C(OC)=C(/C)CC, activation energy 3.71 ± 0.02 eV, ΔE = +1.99 ± 0.02 eV


**CC1=C([C@@H](O)S)[C@@H](O)O1**
* CC(=O)/C(=C/O)C(O)S, activation energy 0.59 ± 0.03 eV, ΔE = -1.18 ± 0.03 eV
* CC(=O)/C(=C\O)C(O)S, activation energy 1.12 ± 0.03 eV, ΔE = -1.30 ± 0.03 eV
* CC1=C(C=S)C(O)O1.O, activation energy 1.66 ± 0.03 eV, ΔE = +0.14 ± 0.03 eV
* CC1=C(C=O)C(O)O1.S, activation energy 1.76 ± 0.03 eV, ΔE = +0.27 ± 0.03 eV
* C/C(O)=C(/C=O)C(O)S, activation energy 1.92 ± 0.03 eV, ΔE = -1.19 ± 0.03 eV


**C/C=C\C=N/O.NSC=S**
* C/C=C\C=N/OC(S)SN, activation energy 1.60 ± 0.03 eV, ΔE = -0.23 ± 0.03 eV
* C/C=C\C(N=O)SCSN, activation energy 1.74 ± 0.03 eV, ΔE = +0.32 ± 0.03 eV
* CC(C/C=N\O)NSC=S, activation energy 2.47 ± 0.03 eV, ΔE = -0.74 ± 0.03 eV


**C=C(S)CC(N)OC**
* C=C1CC(N)S1.CO, activation energy 1.57 ± 0.02 eV, ΔE = +0.63 ± 0.02 eV
* C=C(C)S.COC=N, activation energy 2.23 ± 0.02 eV, ΔE = +0.41 ± 0.02 eV
* COC(N)CC(C)=S, activation energy 2.37 ± 0.02 eV, ΔE = -0.22 ± 0.02 eV
* C=C(S)/C=C\N.CO, activation energy 2.52 ± 0.03 eV, ΔE = +0.68 ± 0.03 eV
* C=C(S)CC=N.CO, activation energy 2.54 ± 0.02 eV, ΔE = +0.70 ± 0.02 eV
* C=C(CC(N)O)SC, activation energy 2.88 ± 0.02 eV, ΔE = -0.40 ± 0.02 eV
* C=C(S)/C=C/OC.N, activation energy 2.93 ± 0.02 eV, ΔE = +0.62 ± 0.02 eV
* C=C=S.COC(C)N, activation energy 3.47 ± 0.02 eV, ΔE = +0.99 ± 0.02 eV


**CC[C@@](N)(C(=N)N)[C@H](Br)CN**
* Br.CCC(N)(/C=C\N)C(=N)N, activation energy 2.23 ± 0.03 eV, ΔE = +0.68 ± 0.04 eV
* CC[C@@](N)(C#N)[C@H](Br)CN.N, activation energy 2.92 ± 0.03 eV, ΔE = +0.43 ± 0.03 eV
* CCC([CH-]Br)([NH2+]CN)C(=N)N, activation energy 3.59 ± 0.03 eV, ΔE = +2.52 ± 0.03 eV


**CNC(C)C#CCN**
* C=CC#CCN.CN, activation energy 3.04 ± 0.02 eV, ΔE = +0.75 ± 0.02 eV
* C#CCN.C/C=N/C, activation energy 3.07 ± 0.03 eV, ΔE = +0.74 ± 0.02 eV
* C#CCN.C/C=N\C, activation energy 3.15 ± 0.02 eV, ΔE = +0.90 ± 0.02 eV
* C#CC(C)NC.C=N, activation energy 3.55 ± 0.02 eV, ΔE = +1.05 ± 0.02 eV
* CC1/C(=C\CN)N1C, activation energy 3.61 ± 0.09 eV, ΔE = +0.15 ± 0.02 eV
* CNC(C)/C=C1\CN1, activation energy 4.05 ± 0.02 eV, ΔE = +0.30 ± 0.02 eV